Computed reactant, transition state and product (gas phase, electronic energies; ±4 kJ/mol)

C#C[C@@H](O)[C@H](O)Cc1cccs1 → C=C=CO.O=CCc1cccs1

Reactant (Å):
C 1.75 1.59 0.58
O 2.43 0.98 1.67
C 0.92 0.57 -0.22
O 0.34 1.21 -1.34
C -0.12 -0.13 0.65
C 0.88 2.65 1.11
C 0.12 3.50 1.49
C -0.73 -1.32 -0.03
C -1.66 -1.35 -1.03
C -1.97 -2.67 -1.46
C -1.28 -3.62 -0.77
S -0.24 -2.91 0.40
H 2.46 2.05 -0.11
H 3.16 0.47 1.30
H 1.61 -0.17 -0.62
H -0.22 1.92 -1.01
H -0.90 0.59 0.91
H 0.36 -0.44 1.58
H -0.53 4.26 1.84
H -2.09 -0.46 -1.46
H -2.68 -2.90 -2.23
H -1.32 -4.69 -0.88

Transition state (Å), 197 kJ/mol above it:
C 1.85 1.76 0.96
O 2.12 0.98 2.07
C 0.56 0.69 -0.28
O -0.29 1.44 -0.89
C -0.01 -0.33 0.69
C 0.99 2.82 1.07
C -0.03 3.42 0.62
C -0.61 -1.48 -0.08
C -1.49 -1.45 -1.12
C -1.84 -2.74 -1.59
C -1.21 -3.74 -0.90
S -0.19 -3.10 0.32
H 2.69 1.89 0.28
H 2.93 0.50 1.91
H 1.41 0.36 -0.87
H -0.45 2.47 -0.18
H -0.77 0.16 1.30
H 0.76 -0.70 1.37
H -0.46 4.40 0.66
H -1.87 -0.52 -1.53
H -2.53 -2.93 -2.40
H -1.28 -4.80 -1.04

Product (Å), at 41 kJ/mol:
C 2.32 1.04 1.49
O 1.72 -0.12 1.93
C -0.06 1.12 -0.92
O -0.32 2.24 -1.30
C -0.96 0.32 -0.00
C 1.70 2.19 1.51
C 1.09 3.35 1.50
C -1.08 -1.09 -0.47
C -1.97 -1.61 -1.37
C -1.76 -2.99 -1.64
C -0.71 -3.50 -0.93
S 0.02 -2.31 0.06
H 3.33 0.95 1.12
H 2.30 -0.86 1.73
H 0.86 0.61 -1.24
H 0.52 3.66 0.63
H -1.93 0.81 0.04
H -0.51 0.36 0.99
H 1.14 4.02 2.34
H -2.74 -1.01 -1.83
H -2.36 -3.57 -2.32
H -0.33 -4.51 -0.94

Changing bonds at start, saddle and product (Å; atoms numbered as listed): C1-C3 1.54, 2.08, 3.39; O4-H16 0.96, 1.26, 2.54; C7-H16 2.98, 1.31, 1.08